Substituent effects on [R]C(CO)OP(=O)(O)O, computed (gas phase, no zero-point energy; closed-shell steps only; lowest routes found; from a machine-learned potential, ±3 kJ/mol)

R = hydroxymethyl: O=P(O)(O)OC(CO)CO → O/C=C\CO.O=P(O)(O)O

barrier, kJ/mol
CC(CO)OP(=O)(O)O → C/C=C\O.O=P(O)(O)O: 196
CC(C)(C)C(CO)OP(=O)(O)O → CC(C)(C)/C=C\O.O=P(O)(O)O: 207
C#CC(CO)OP(=O)(O)O → C#C/C=C\O.O=P(O)(O)O: 211
NCC(CO)OP(=O)(O)O → NC/C=C\O.O=P(O)(O)O: 215
CCC(CO)OP(=O)(O)O → CC/C=C\O.O=P(O)(O)O: 218
O=P(O)(O)OC(CO)CO → O/C=C\CO.O=P(O)(O)O: 221
O=P(O)(O)OC(F)CO → O/C=C\F.O=P(O)(O)O: 233
CC(=O)OC(CO)OP(=O)(O)O → CC(=O)O/C=C\O.O=P(O)(O)O: 254